Calculated relative energies of isomers, kcal/mol (electronic energies, gas phase; best shapes found; from a machine-learned potential, ±0.5 kcal/mol)

C=COCC1CS1  0.0
C=CO/C=C/CS  2.7
C[C@H]1O[C@H]1/C=C\S  3.0
SC[C@H]1C[C@H]2O[C@@H]12  13.3